Isomers, calculated energies in kcal/mol (gas phase, electronic energies; best shapes found; ±0.5 kcal/mol)

CC(=O)/C(S)=C/F < C#CC(C)(F)OS < CC(/C=C\F)=[O+]/[S-] < CC(/C=C/F)=[O+]/[S-] < CC(=C=CF)OS
0.0, 44.7, 46.1, 46.2, 50.3

---

O=C1CSSC(C=S)=C1O < O=C1CSS/C(=C/S)C1=O < OC1=CSSC(C=S)=C1O < O=C(C1=CSS1)C(O)C=S < O=C(CS)C(=O)C(=S)C=S < O=C1[C@@]2(C=S)SSC[C@@]12O
0.0, 5.0, 5.8, 21.2, 28.2, 40.0

---

CC(C)=CC(F)=S < CC(C)=C(F)C=S < C[C@]1(F)[C@H]2S[C@@]21C < CC(C)(F)C1=CS1 < C[C@@H]1[C@@]2(C)S[C@@]12F < CC1(C)[C@H]2S[C@]21F
0.0, 6.5, 29.7, 36.5, 38.0, 39.6

---

C[C@H](C=O)[C@H](C=N)CBr < N[C@@H]1O[C@H]2C[C@H]2[C@H]1CBr < N=C[C@H](CBr)[C@@H]1C[C@@H]1O
0.0, 7.9, 18.0